Addition, calculated (gas phase, no zero-point energy; relative to separate molecules; closed-shell steps only)

barrier, reaction energy in kJ/mol
COC(=O)/C=C\Br.O=CO | COC(=O)CC(Br)OC=O | 146 ± 3 | -68 ± 3
C=CC(=O)OC.[SiH4] | COC(=O)CC[SiH3] | 219 ± 2 | -127 ± 2
C=CO.COC(=O)/C=C\S | COC(O)(/C=C\S)CC=O | 113 ± 3 | -14 ± 3
CC(=O)O.COC(=O)/C=C/C1CC1 | C=C(O)OC(CC(=O)OC)C1CC1 | 195 ± 2 | +47 ± 2
COC(=O)/C=C\SC.[SiH4] | CO/C(=C/CSC)O[SiH3] | 159 ± 3 | -99 ± 3
CN.COC(=O)/C=C\N | CNC(N)CC(=O)OC | 190 ± 3 | -45 ± 3
C/C=N\C=C=S.PN=C=CS | C/C=N\C=C\SSC=C=NP | 96 ± 9 | -150 ± 3
COC(=O)/C=C/C=O.Cl | CO/C(O)=C\C(Cl)C=O | 164 ± 3 | +48 ± 3
COC(=O)/C=C/C(=O)OC.[SiH4] | COC(=O)C/C=C(/OC)O[SiH3] | 150 ± 3 | -112 ± 3
COC(=O)/C=C/C(=O)O.Cl | COC(=O)/C=C/C(O)(O)Cl | 107 ± 3 | +35 ± 3
CC(C)=CF.S/C(Cl)=C1/CO1 | CC(C)[C@H](F)[C@]1(C(=S)Cl)CO1 | 93 ± 4 | -165 ± 3
CC(=O)O.COC(=O)/C=C/F | COC(=O)CC(F)OC(C)=O | 224 ± 3 | -81 ± 3
CC#C/C=C/C(=O)OC.CC(=O)O | COC(=O)/C=C/C=C(\C)OC(C)=O | 138 ± 2 | -112 ± 2
CO.COC(=O)/C=C/S(C)(=O)=O | COC(=O)C(C=S(C)(=O)O)OC | 145 ± 4 | +103 ± 4
CNC.COC(=O)/C=C/S | CNCC(S)/C=C(\O)OC | 254 ± 3 | +2 ± 3
COC(=O)/C=C/C=O.Oc1ccccc1 | COC(=O)/C=C/[C@H](O)[C@H]1C=CC=CC1=O | 84 ± 3 | +13 ± 3
BNC(=C)C.FC1(F)C2=C1C2 | BNC(=C)C[C@]12C[C@H]1C2(F)F | -1 ± 3 | -308 ± 3
COC(=O)/C=C\N.O=CO | COC(=O)C(CN)OC=O | 250 ± 3 | +2 ± 3
CN(C)C.COC(=O)/C=C/C(F)(F)F | COC(O)(/C=C/C(F)(F)F)CN(C)C | 342 ± 4 | +10 ± 4
COC(=O)/C=C/C(C)=O.[SiH4] | CO/C(=C/CC(C)=O)O[SiH3] | 147 ± 3 | -111 ± 3
COC(=O)/C=C/[SiH3].S | CO/C(O)=C/C([SiH3])S | 110 ± 2 | +28 ± 2
COC(=O)/C=C/CCO.O=CO | COC(=O)C(CCCO)OC=O | 183 ± 2 | -52 ± 2
C=CC/C=C/C(=O)OC.O | C=CCCC(O)C(=O)OC | 267 ± 2 | -49 ± 2
C#N.COC(=O)/C=C\OC(C)=O | CO/C(O)=C/C(C#N)OC(C)=O | 171 ± 4 | -10 ± 4
CN(C)C.COC(=O)/C=C\Cl | CO/C(O)=C/C(Cl)CN(C)C | 261 ± 3 | -3 ± 3